Calculated reaction path (gas phase, no zero-point energy; from a machine-learned potential, ±2 kJ/mol)

C=C1C(=O)N=COC1=O → C=C=C=O.O=C=NC=O (retro-[4+2] cycloaddition)

Start (Å)
C -1.787 -0.287 -0.653
C -0.536 -0.088 -0.221
C 0.296 1.024 -0.763
O -0.118 1.784 -1.601
N 1.606 1.154 -0.252
C 1.990 0.326 0.630
O 1.321 -0.715 1.195
C 0.020 -0.990 0.810
O -0.540 -1.907 1.325
H -2.200 0.367 -1.406
H -2.377 -1.098 -0.254
H 2.984 0.388 1.050

Saddle point (Å), 217 kJ/mol above the start
C -1.856 -0.404 -0.783
C -0.834 -0.186 0.051
C 0.460 1.229 -0.694
O -0.250 1.836 -1.407
N 1.626 1.141 -0.199
C 2.177 0.030 0.384
O 1.733 -1.104 0.384
C -0.622 -0.786 1.239
O -0.366 -1.102 2.308
H -1.945 0.222 -1.663
H -2.597 -1.177 -0.627
H 3.131 0.261 0.866

Product (Å), 182 kJ/mol from the start
C -2.214 -0.444 -0.535
C -1.216 -0.280 0.327
C 0.911 1.384 -1.036
O 0.096 1.688 -1.798
N 1.813 1.222 -0.225
C 2.315 -0.008 0.232
O 1.980 -1.084 -0.182
C -0.723 -0.716 1.456
O -0.096 -0.923 2.416
H -2.262 0.153 -1.437
H -3.006 -1.168 -0.378
H 3.058 0.133 1.017

Changing bonds at start, saddle and product (Å; atoms numbered as listed): C2–C3 1.49, 2.06, 3.03; O7–C8 1.39, 2.52, 3.18


COBC(C)C → BOC.C=CC (loss of propene)

Start (Å)
C -1.177 0.759 -2.523
O -0.488 0.063 -1.493
B 0.016 0.709 -0.426
C 0.781 -0.090 0.687
C 0.205 0.247 2.068
C 0.827 -1.598 0.460
H -1.206 1.829 -2.319
H -2.190 0.371 -2.590
H -0.665 0.580 -3.465
H -0.134 1.899 -0.346
H 1.809 0.297 0.668
H -0.815 -0.128 2.163
H 0.795 -0.212 2.862
H 0.181 1.323 2.241
H 1.254 -1.845 -0.510
H 1.418 -2.094 1.231
H -0.179 -2.021 0.489

Saddle point (Å), 198 kJ/mol above the start
C -1.751 0.681 -1.608
O -0.682 0.008 -0.990
B 0.046 0.788 -0.054
C 1.252 -0.233 0.716
C 0.204 0.038 1.603
C 1.381 -1.546 -0.009
H -1.399 1.530 -2.201
H -2.468 1.057 -0.869
H -2.261 -0.017 -2.267
H 0.679 1.760 -0.357
H 2.163 0.327 0.860
H -0.614 -0.661 1.697
H 0.331 0.738 2.415
H -0.701 1.259 0.842
H 1.757 -1.397 -1.019
H 2.076 -2.195 0.524
H 0.419 -2.045 -0.087

Product (Å), 121 kJ/mol from the start
C -1.850 0.511 -1.371
O -0.478 0.853 -1.489
B 0.094 1.700 -0.617
C 1.287 -0.576 1.065
C 0.193 -0.288 1.770
C 1.344 -1.591 -0.029
H -2.372 0.832 -2.269
H -2.296 0.985 -0.496
H -1.930 -0.570 -1.281
H 1.256 1.920 -0.760
H 2.203 -0.037 1.278
H -0.741 -0.802 1.584
H 0.200 0.466 2.543
H -0.568 2.244 0.218
H 1.578 -1.115 -0.982
H 2.119 -2.332 0.169
H 0.391 -2.107 -0.132

Changing bonds at start, saddle and product (Å; atoms numbered as listed): B3–C4 1.57, 1.76, 3.07; C5–H14 1.09, 1.70, 3.06; B3–H14 2.74, 1.26, 1.20


CP(C)(=O)CC#N → CP(C)(O)=CC#N ([1,3] hydrogen shift)

Start (Å)
C -0.226 0.094 1.523
P -0.254 -0.746 -0.110
C -1.241 0.340 -1.143
C 1.430 -0.598 -0.712
O -0.757 -2.124 0.020
C 0.274 1.458 1.453
N 0.677 2.534 1.321
H 0.396 -0.505 2.187
H -1.243 0.082 1.914
H -0.862 1.360 -1.123
H -2.271 0.323 -0.790
H -1.218 -0.037 -2.165
H 1.480 -1.047 -1.702
H 2.095 -1.148 -0.049
H 1.744 0.443 -0.767

Saddle point (Å), 207 kJ/mol above the start
C -0.183 0.305 1.528
P -0.202 -0.402 -0.074
C -1.549 0.082 -1.151
C 1.331 -0.129 -0.948
O -0.375 -1.851 0.432
C 0.966 1.048 1.924
N 1.941 1.607 2.218
H -0.232 -1.218 1.505
H -1.131 0.699 1.878
H -1.421 1.111 -1.481
H -2.484 -0.011 -0.601
H -1.581 -0.578 -2.015
H 1.371 -0.781 -1.818
H 2.156 -0.365 -0.279
H 1.414 0.911 -1.258

Product (Å), 101 kJ/mol from the start
C -0.233 0.768 1.352
P -0.211 -0.238 0.024
C -1.589 0.007 -1.088
C 1.328 -0.070 -0.869
O -0.378 -1.828 0.280
C 0.986 1.218 1.895
N 2.017 1.576 2.301
H -0.047 -2.068 1.151
H -1.163 1.004 1.845
H -1.486 0.965 -1.590
H -2.508 0.006 -0.504
H -1.631 -0.800 -1.817
H 1.374 -0.814 -1.662
H 2.153 -0.227 -0.176
H 1.411 0.932 -1.283

Changing bonds at start, saddle and product (Å; atoms numbered as listed): C1–H8 1.09, 1.52, 2.85; O5–H8 2.94, 1.25, 0.96